Computed reactions and their energies (gas phase, no zero-point energy; reactants and products apart; closed-shell steps only)

C=CC(Br)C#N.S=NN1CCS1
  N#C/C(Br)=C\CSNN1CCS1   reaction energy -15.6 ± 0.8 kcal/mol  (addition)
  C=CC(Br)=C=NSNN1CCS1   reaction energy +12.0 ± 0.8 kcal/mol  (addition)

CC(=O)OC/C=C/C(=O)OO
  C=C=CC(=O)OO.CC(=O)O   reaction energy +27.1 ± 0.5 kcal/mol  (loss of acetic acid)
  CC(=O)OCCC1OOC1=O   reaction energy +5.0 ± 0.5 kcal/mol
  CC(=O)O/C=C\C=C(/O)OO   reaction energy +22.6 ± 0.4 kcal/mol  ([1,5] hydrogen shift)

CC(=O)c1ccc(F)cc1.N
  CC(N)(O)c1ccc(F)cc1   reaction energy -4.0 ± 0.8 kcal/mol  (addition)
  CC(=O)C1=CC=C(F)CC1N   reaction energy +14.7 ± 0.8 kcal/mol  (addition)
  CC(=O)[C@H]1C=CC(F)=C[C@@H]1N   reaction energy +22.8 ± 0.8 kcal/mol  (addition)
  CC(N)=O.Fc1ccccc1   reaction energy -6.2 ± 0.8 kcal/mol
  CC(=O)C1=CC=C(F)C(N)C1   reaction energy +16.2 ± 0.8 kcal/mol  (addition)
  C.NC(=O)c1ccc(F)cc1   reaction energy -10.2 ± 0.8 kcal/mol

C=CC(=C)C.CC(=O)c1ccco1
  CC(=O)C1=C[C@H]2CC(C)=CC[C@H]2O1   reaction energy -23.1 ± 0.5 kcal/mol  ([4+2] cycloaddition)
  CC1=CCC(C)(c2ccco2)OC1   reaction energy -18.4 ± 0.5 kcal/mol  ([4+2] cycloaddition)
  C=C(OC(C)C(=C)C)c1ccco1   reaction energy -2.9 ± 0.5 kcal/mol  (addition)

C[C@]12N=C(Cl)C(=N)[C@H]1CO2
  C=CC(=N)/C(Cl)=N\C(C)=O   reaction energy -3.0 ± 0.7 kcal/mol
  CC1=N[C@@]2(Cl)OC[C@@H]1C2=N   reaction energy +3.4 ± 0.7 kcal/mol  ([1,3] shift of a group)
  C=O.CC1=CC(=N)C(Cl)=N1   reaction energy +17.3 ± 0.7 kcal/mol  (retro-[2+2] cycloaddition)
  C=C1N=C(Cl)C(N)=CCO1   reaction energy +6.6 ± 0.7 kcal/mol

C#[N+][O-].CC(=O)OCC=O
  CC(=O)OCC1OC=NO1   reaction energy -36.4 ± 0.7 kcal/mol  ([3+2] cycloaddition)
  CC1(OCC=O)OC=NO1   reaction energy -25.3 ± 0.7 kcal/mol  ([3+2] cycloaddition)
  CC(=O)OCC(=O)/C=N\O   reaction energy -35.2 ± 0.7 kcal/mol  (addition)
  CC(=O)O/N=C\OCC=O   reaction energy -22.4 ± 0.7 kcal/mol
  C=C=O.O=CCO/C=N\O   reaction energy +13.2 ± 0.7 kcal/mol

NC(=O)CC=O
  C=CO.N=C=O   reaction energy +24.7 ± 0.4 kcal/mol  (loss of isocyanic acid)
  N=C(O)CC=O   reaction energy +13.0 ± 0.4 kcal/mol  ([1,3] hydrogen shift)
  N/C(O)=C\C=O   reaction energy +7.7 ± 0.4 kcal/mol  ([1,3] hydrogen shift)
  C=C(N)OC=O   reaction energy +17.7 ± 0.4 kcal/mol  ([1,3] shift of a group)
  N=C1CC(O)O1   reaction energy +25.0 ± 0.4 kcal/mol
  NC(=O)/C=C/O   reaction energy +5.8 ± 0.4 kcal/mol  ([1,3] hydrogen shift)
  CC=O.N=C=O   reaction energy +15.5 ± 0.4 kcal/mol  (loss of acetaldehyde)

CC[C@]1(C)C[C@H]2CO[C@]1(C)C2
  C=C1C[C@H](CO)C[C@@]1(C)CC   reaction energy +9.5 ± 0.5 kcal/mol
  CC[C@]1(C)C[C@@H](CO)C=C1C   reaction energy +5.1 ± 0.5 kcal/mol
  CC[C@]1(C)C[C@@H](C=O)C[C@@H]1C   reaction energy -1.5 ± 0.4 kcal/mol

CC[C@H](O)O[C@H](C)O
  CC=O.CCC(O)O   reaction energy +13.4 ± 0.3 kcal/mol  (loss of acetaldehyde)
  CC(O)O.CCC=O   reaction energy +13.0 ± 0.3 kcal/mol
  C=COC(O)CC.O   reaction energy +21.2 ± 0.3 kcal/mol  (loss of water)
  C=CO.CCC(O)O   reaction energy +22.6 ± 0.3 kcal/mol

C=COC.CC(=O)CCO
  COC(C)O/C(C)=C\CO   reaction energy -5.6 ± 0.4 kcal/mol  (addition)
  COC(C)OCCC(C)=O   reaction energy -19.2 ± 0.4 kcal/mol  (addition)
  C/C(O)=C\CO.C=COC   reaction energy +13.3 ± 0.4 kcal/mol  (hydrogen shift, carried by another molecule)
  C=COCC(C)(O)CCO   reaction energy -9.8 ± 0.4 kcal/mol  (addition)

SC1=C=C=CC1
  SC1=CCC#C1   reaction energy -10.2 ± 2.1 kcal/mol  ([1,5] hydrogen shift)
  SC1C#CC=C1   reaction energy -7.3 ± 2.1 kcal/mol  ([1,5] hydrogen shift)
  S=C1C=C=CC1   reaction energy -37.5 ± 2.0 kcal/mol  ([1,3] hydrogen shift)

C=C(CN)/C(O)=C/C=O
  C=C(CN)C(=O)/C=C\O   reaction energy -0.8 ± 0.6 kcal/mol  ([1,5] hydrogen shift)
  C=C=C(O)CC=O.C=N   reaction energy +53.9 ± 0.6 kcal/mol
  C/C(CN)=C(/O)C=C=O   reaction energy +6.7 ± 0.6 kcal/mol  ([1,5] hydrogen shift)
  C=CCN.O=C=CC=O   reaction energy +29.1 ± 0.6 kcal/mol